Calculated relative energies of isomers, kcal/mol (gas phase, electronic energies; best shapes found; from a machine-learned potential)

N=C/C=N\C=O  0.0
C1=CNOC=N1  34.8 ± 0.4
C1=N[C@@H]2ON[C@H]12  70.3 ± 0.4
[O-]NC1C=[N+]=C1  101.0 ± 2.1
C1=N[C-]2O[NH2+]C12  135.0 ± 0.5

CCN(S)C(=N)CS  0.0
CCN(S)C1(N)CS1  9.6 ± 0.6
CCN(S)/C(N)=C\S  10.6 ± 0.6

CO[SiH2]N=C=CO  0.0
CO[SiH2]C=C=NO  37.5 ± 0.5
C#CN(O)[SiH2]OC  46.2 ± 0.5
C=C=[N+]([O-])[SiH2]OC  49.2 ± 0.5

Cn1cccnc1=O  0.0
COc1ncccn1  6.2 ± 0.6
C1=NC2(CO2)N=CC1  46.9 ± 0.6
COc1ncc[c-][nH+]1  47.5 ± 0.6
COC1C=CN=C=N1  72.8 ± 0.6